Calculated relative energies of isomers, kcal/mol (electronic energies, gas phase; best shapes found; ±0.5 kcal/mol)

isomer,energy
O=C(O)N(S)CF,0.0
O/C(=N\CF)OS,28.4
OC1(O)SN1CF,34.3

isomer,energy
N#CCNC(=O)O,0.0
N=C1CNC(=O)O1,0.5
N#CCN=C(O)O,18.1
N=C1CN1C(=O)O,40.7
N#CC1NC1(O)O,43.5

isomer,energy
CC(Cl)=C=NC(=O)O,0.0
CC#CN(Cl)C(=O)O,34.0
CC([O-])=C=[N+]=C(O)Cl,38.7

isomer,energy
O=C(O)N(CF)CCl,0.0
O/C(=N\CCl)OCF,24.6
O/C(=N\CF)OCCl,26.1